Computed reactions, easiest found (gas phase, electronic energies; ±2 kJ/mol)

{"reactant": "CC[C@H]1C(=S)C[C@@H]1N", "reactions_kj_mol": [{"product": "CC/C=C(/S)CC=N", "barrier": 104, "reaction_energy": -10}, {"product": "CC/C=C(S)/C=C/N", "barrier": 170, "reaction_energy": -23}, {"product": "CCC1=C([S-])CC1[NH3+]", "barrier": 218, "reaction_energy": 147, "type": "[1,3] hydrogen shift"}, {"product": "CCC1=C(S)CC1N", "barrier": 222, "reaction_energy": 16}, {"product": "CC[C@H]1C(S)=C[C@@H]1N", "barrier": 249, "reaction_energy": 28}, {"product": "CC[C@@H]1C(=[NH2+])C[C@H]1[S-]", "barrier": 250, "reaction_energy": 140, "type": "hydrogen shift"}]}